Lowest calculated barriers found (gas phase, electronic energies; reactants and products apart)

reaction, reaction energy, barrier (kcal/mol)
C/N=C1\NS1>>C=NC(N)=S  -38 ± 1  41 ± 1
C=NNC(=O)C(N)=C=CO>>C=N/N=C(/[O-])C(=[NH2+])/C=C\O  0 ± 1  31 ± 1
C=NNC(=O)C(N)=C=CO>>C=N/N=C(/O)C(N)=C=CO  12 ± 1  44 ± 1
C=NNC(=O)C(N)=C=CO>>C#N.N=C(O)C(N)=C=CO  -2 ± 1  52 ± 1
C=NNC(=O)C(N)=C=CO>>C=NN/C(O)=C(\N)C#CO  29 ± 1  56 ± 1
C=NNC(=O)C(N)=C=CO>>C=NN=C=O.NC#CCO  34 ± 1  67 ± 1
NC1OC(=O)P1.S=C1OC2CP12>>O=C1O[C@@H]([NH2+][C@]2([S-])O[C@H]3CP32)P1  14 ± 1  16 ± 1
C[C@@](N)([C@@H]1CN1)[Si@@H]1NO1>>C[C@@]1([C@@H]2CN2)N[Si@H]([O-])[NH2+]1  -66 ± 1  32 ± 2
C[C@@](N)([C@@H]1CN1)[Si@@H]1NO1>>C[C@@](N)(CC=N)[Si@@H]1NO1  -12 ± 1  63 ± 2
C[C@@](N)([C@@H]1CN1)[Si@@H]1NO1>>C[C@](N)([SiH2]N=O)[C@@H]1CN1  34 ± 2  73 ± 2